Calculated reactions, lowest barriers found (gas phase, electronic energies; products apart; machine-learned potential, ±1.8 kJ/mol)

Reactions of N=CC(O)CO

| product | barrier (kJ/mol) | reaction energy (kJ/mol) | kind |
|---|---|---|---|
| NCC(=O)CO | 163 | -30 |  |
| N[C@@H]1OC[C@@H]1O | 249 | 40 |  |
| N[C@@H]1[C@@H](O)[C@H]1O | 286 | 84 |  |
| C=C(O)C=N.O | 288 | 16 | loss of water |
| N/C=C(/O)CO | 296 | 22 | [1,3] hydrogen shift |
| N=C/C=C/O.O | 320 | 35 | loss of water |
| N=CC(O)C=O.[H][H] | 388 | 118 | loss of hydrogen |
| C=O.N=CCO | 444 | 95 | loss of formaldehyde |